Loss of ethylene, calculated reaction energy and barrier (gas phase, no zero-point energy; products apart; closed-shell steps only; machine-learned potential)

(reaction energy, barrier; kcal/mol)
CCOC(C)(C=O)SC | C=C.CSC(C)(O)C=O | +13.6 ± 0.6 | 66.3 ± 0.7
C=C(C)N(S)CC | C=C.CC(C)=NS | +12.3 ± 0.5 | 54.1 ± 0.5
C=C(C)N(CC)C(C)=O | C=C.CC(=O)N=C(C)C | +21.4 ± 0.6 | 63.4 ± 0.6
C=C(Cl)C1(CC)CCO1 | C/C(Cl)=C1/CCO1.C=C | +26.4 ± 0.7 | 60.6 ± 0.7
CCN(C)CC(P)(Cl)SC | C=C.CNCC(P)(Cl)SC | +19.7 ± 0.7 | 69.2 ± 0.7
CC#CC(C)/C=C/OCC | C=C.CC#CC(C)CC=O | +10.2 ± 0.4 | 52.2 ± 0.4
C=COC1=C(Cl)C1C | C=C.CC1=C(Cl)C1=O | -8.3 ± 0.6 | 76.8 ± 0.6
CCC(C)(C)C=C=O | C=C.CC(C)=CC=O | +22.9 ± 0.3 | 66.0 ± 0.3
CCCC#CB(O)CC | C=C.C=C=CB(O)CC | +31.8 ± 0.7 | 62.3 ± 0.7
CCC#CN(C)CC | C=C.CCC#CNC | +22.8 ± 0.6 | 75.7 ± 0.6
CCOS(=O)(=O)O | C=C.O=S(=O)(O)O | +19.9 ± 0.5 | 44.5 ± 0.5
CCC(C)C#CC=O | C=C.CC=C=CC=O | +22.1 ± 0.3 | 56.5 ± 0.4